Substituent effects on [R]NC(=O)NCN ([1,3] hydrogen shift), computed (gas phase, electronic energies; closed-shell steps only; lowest routes found; machine-learned potential, ±3 kJ/mol)

R = methoxycarbonyl: COC(=O)NC(=O)NCN → COC(=O)/N=C(/O)NCN

barrier relative to R = H, reaction energy (kJ/mol)
R = methylsulfonyl, -41, 37
R = 2-furyl, -30, 47
R = methoxycarbonyl, -16, 71
R = trifluoromethoxy, -14, 44
R = chloromethyl, -11, 63
R = difluoromethyl, -9, 62
R = fluoromethyl, -7, 76
R = H, 0, 74
R = dihydroxyboryl, 32, 112
(R = H: 205 kJ/mol)